Lowest calculated barriers found (gas phase, electronic energies; reactants and products apart; from a machine-learned potential)

**C=N/C(C)=C/O.FC1(Cl)C=C1**
  CC1=NC[C@@H]2[C@H]([C@@H]1O)[C@@]2(F)Cl   Ea = 51 ± 3 kJ/mol, reaction energy -252 ± 3 kJ/mol  ([4+2] cycloaddition)
**CC/N=C/C(=O)CSO**
  CC/N=C/C(=O)C=S.O   Ea = 204 ± 3 kJ/mol, reaction energy 48 ± 3 kJ/mol  (loss of water)
**CC1(CF)CCC1=O**
  C=C(C)CF.C=C=O   Ea = 225 ± 2 kJ/mol, reaction energy 107 ± 2 kJ/mol  (retro-[2+2] cycloaddition)
  CC1(F)CCC(=O)C1   Ea = 298 ± 2 kJ/mol, reaction energy -104 ± 2 kJ/mol
  C/C(=C/F)CCC=O   Ea = 310 ± 2 kJ/mol, reaction energy 13 ± 2 kJ/mol
  C=C(CF)CCC=O   Ea = 322 ± 3 kJ/mol, reaction energy 23 ± 2 kJ/mol
  CC1(CF)CC=C1O   Ea = 343 ± 2 kJ/mol, reaction energy 58 ± 2 kJ/mol
**NC(=C=O)CO.OCOC1NO1**
  N[C@@H](CO)C(=O)OCO[C@@H]1NO1   Ea = 161 ± 4 kJ/mol, reaction energy -167 ± 4 kJ/mol  (addition)
**O=C=C1[C@@H]2C(F)[C@@H]12**
  O=C=C=C/C=C/F   Ea = 145 ± 2 kJ/mol, reaction energy -111 ± 2 kJ/mol
**C=C1C(=O)[C@@H]2O[C@H](C)[C@H]12**
  C=COC1C=C(C)C1=O   Ea = 209 ± 2 kJ/mol, reaction energy -26 ± 2 kJ/mol
  C=C1C=CC1=O.CC=O   Ea = 259 ± 2 kJ/mol, reaction energy 15 ± 2 kJ/mol  (retro-[2+2] cycloaddition)
  C=C[C@@H]1C(=C)C(=O)[C@@H]1O   Ea = 264 ± 2 kJ/mol, reaction energy -36 ± 2 kJ/mol
  OC1=C2CC[C@H]3O[C@@H]1[C@@H]23   Ea = 357 ± 2 kJ/mol, reaction energy 53 ± 2 kJ/mol
**CS[C@@H](C)[C@](C)(O)S**
  CSC(C)C(C)=S.O   Ea = 152 ± 2 kJ/mol, reaction energy 42 ± 2 kJ/mol  (loss of water)
  CSC(C)C(C)=O.S   Ea = 198 ± 2 kJ/mol, reaction energy 30 ± 2 kJ/mol  (loss of hydrogen sulfide)
  CS/C(C)=C(\C)O.S   Ea = 237 ± 2 kJ/mol, reaction energy 75 ± 2 kJ/mol  (loss of hydrogen sulfide)
  C=C(O)C(C)SC.S   Ea = 243 ± 2 kJ/mol, reaction energy 75 ± 2 kJ/mol  (loss of hydrogen sulfide)
  CS/C(C)=C(/C)S.O   Ea = 293 ± 2 kJ/mol, reaction energy 56 ± 2 kJ/mol  (loss of water)
  CC(O)=S.CCSC   Ea = 301 ± 2 kJ/mol, reaction energy 37 ± 2 kJ/mol
  CC(=O)S.CCSC   Ea = 373 ± 2 kJ/mol, reaction energy 29 ± 2 kJ/mol
**C=CC(O)=C=CN(C)SC**
  C=CC(=O)/C=C/N(C)SC   Ea = 161 ± 3 kJ/mol, reaction energy -117 ± 3 kJ/mol  ([1,3] hydrogen shift)
  CS[N+]1(C)C=[C-]C(O)=CC1   Ea = 216 ± 3 kJ/mol, reaction energy 133 ± 3 kJ/mol  (ring closure (ring of 6))
  CSN(C)/C=C1/C(=O)C1C   Ea = 247 ± 3 kJ/mol, reaction energy 11 ± 3 kJ/mol